Computed reactant, transition state and product (gas phase, no zero-point energy; ±4 kJ/mol)

O=C(O)N(c1ccc(F)cc1)C(F)(F)F → Fc1ccc(NC(F)(F)F)cc1.O=C=O (loss of carbon dioxide)

Start (Å)
O 0.804 -1.483 -2.097
C 0.554 -0.196 -2.383
O 0.501 0.209 -3.503
N 0.388 0.621 -1.251
C 0.082 0.057 0.033
C 1.081 -0.019 0.998
C 0.805 -0.573 2.241
C -0.475 -1.038 2.485
F -0.748 -1.570 3.681
C -1.486 -0.976 1.540
C -1.199 -0.420 0.300
C 0.038 1.983 -1.481
F -1.172 2.120 -2.026
F 0.019 2.621 -0.313
F 0.910 2.588 -2.267
H 0.809 -1.630 -1.144
H 2.065 0.365 0.770
H 1.558 -0.642 3.011
H -2.468 -1.353 1.779
H -1.964 -0.352 -0.461

Saddle point (Å), 156 kJ/mol above the start
O 1.638 -1.010 -2.531
C 0.444 -0.594 -2.430
O -0.620 -0.721 -2.924
N 0.733 0.388 -1.125
C 0.110 -0.040 0.106
C 0.908 -0.217 1.229
C 0.335 -0.649 2.418
C -1.026 -0.894 2.443
F -1.583 -1.312 3.586
C -1.834 -0.726 1.332
C -1.257 -0.292 0.146
C 0.606 1.785 -1.410
F -0.662 2.159 -1.520
F 1.166 2.509 -0.448
F 1.222 2.050 -2.553
H 1.775 -0.215 -1.545
H 1.968 -0.015 1.173
H 0.925 -0.798 3.310
H -2.890 -0.936 1.402
H -1.856 -0.162 -0.743

Product (Å), -61 kJ/mol from the start
O 1.302 -1.595 -3.248
C 0.181 -1.303 -3.185
O -0.944 -1.028 -3.137
N 0.847 0.543 -0.979
C 0.218 0.082 0.221
C 0.973 -0.147 1.366
C 0.376 -0.658 2.511
C -0.984 -0.905 2.490
F -1.570 -1.389 3.595
C -1.758 -0.675 1.368
C -1.147 -0.189 0.219
C 0.631 1.882 -1.345
F -0.654 2.115 -1.587
F 1.014 2.778 -0.418
F 1.332 2.147 -2.448
H 1.839 0.354 -0.990
H 2.032 0.074 1.365
H 0.946 -0.851 3.408
H -2.815 -0.892 1.393
H -1.721 -0.034 -0.681

Bond lengths, start to saddle to product (Å; atoms in order): O1–H16 0.96, 1.27, 3.03; C2–N4 1.40, 1.66, 2.95; N4–H16 2.29, 1.28, 1.01